Calculated reaction energies (gas phase, no zero-point energy; products apart; from a machine-learned potential, ±0.6 kcal/mol)

reaction, reaction energy (kcal/mol)
CS[C@H]1NC=C=N[C@H]1O>>CS/C=C\O.N#CC=N  -19
CS[C@H]1NC=C=N[C@H]1O>>CS.OC1C=NC=C=N1  25